Calculated reactions, lowest barriers found (gas phase, electronic energies; reactants and products apart; closed-shell steps only)

**CC1=C(O)[Si@@H](C)C[C@]1(C)N**
- CC1=C[SiH](C)C(O)=C1C.N: reaction energy 14 ± 1 kcal/mol   barrier 60 ± 1 kcal/mol  (loss of ammonia)
- C[Si@H]1C[C@](C)(N)[C@]1(C)C=O: reaction energy 9 ± 1 kcal/mol   barrier 70 ± 1 kcal/mol
- C[C@@H]1C(=O)[Si@@H](C)C[C@]1(C)N: reaction energy -4 ± 1 kcal/mol   barrier 71 ± 1 kcal/mol
- C[C@H]1[C@]2(O)N[C@@]1(C)C[Si@@H]2C: reaction energy 14 ± 1 kcal/mol   barrier 78 ± 2 kcal/mol
- C/C=C(\O)[SiH](C)CC(C)=N: reaction energy 8 ± 1 kcal/mol   barrier 82 ± 1 kcal/mol
- CC(=N)/C(C)=C(/O)[SiH](C)C: reaction energy 5 ± 1 kcal/mol   barrier 91 ± 1 kcal/mol

* * *

**C=C1O[C@@H](C#N)[C@@H](O)S1**
- CC(=S)OC(C#N)C=O: reaction energy -1 ± 1 kcal/mol   barrier 43 ± 1 kcal/mol
- O=C1CN=C=CC(O)S1: reaction energy 20 ± 1 kcal/mol   barrier 51 ± 1 kcal/mol  ([3,3] sigmatropic shift)
- C=C(S)OC(C#N)C=O: reaction energy 17 ± 1 kcal/mol   barrier 53 ± 1 kcal/mol

* * *

**CC1=NC(F)=CC[SiH]1N=S**
- C[C@@H]1N=C(F)C=C[Si@H]1N=S: reaction energy -3 ± 2 kcal/mol   barrier 40 ± 2 kcal/mol  ([1,5] hydrogen shift)
- CC1=NC(F)=CC/[Si]1=N/S: reaction energy -4 ± 2 kcal/mol   barrier 40 ± 2 kcal/mol  ([1,3] hydrogen shift)
- CC1=[Si](N=S)CCC(F)=N1: reaction energy 11 ± 2 kcal/mol   barrier 42 ± 2 kcal/mol  ([1,5] hydrogen shift)
- C=C/C(F)=N\C(C)=[SiH]\N=S: reaction energy 35 ± 2 kcal/mol   barrier 43 ± 2 kcal/mol  (ring opening)

* * *

**BrOC1=C2CC21.CN1CC1CO**
- CN1C[C@@H]1CO[C@@]1(OBr)[C@@H]2C[C@@H]21: reaction energy -46 ± 1 kcal/mol   barrier 29 ± 1 kcal/mol  (addition)
- CN1C[C@@H]1[C@H](O)[C@@H]1CC=C1OBr: reaction energy -76 ± 1 kcal/mol   barrier 34 ± 1 kcal/mol
- CN1CC1CO[C]C/C=C/OBr: reaction energy -26 ± 1 kcal/mol   barrier 44 ± 1 kcal/mol

* * *

**O[C@@H](F)[C@H]1CCN=C1F**
- F.O=CC1CCN=C1F: reaction energy 13 ± 1 kcal/mol   barrier 47 ± 1 kcal/mol  (loss of hydrogen fluoride)
- FC1=NCCC1.O=CF: reaction energy 9 ± 1 kcal/mol   barrier 89 ± 1 kcal/mol

* * *

**C=C=CC1(C)CCO1**
- C=C/C=C(/C)CC=O: reaction energy -32 ± 1 kcal/mol   barrier 49 ± 1 kcal/mol
- C#C/C=C(/C)CCO: reaction energy -9 ± 1 kcal/mol   barrier 59 ± 1 kcal/mol
- C=C.C=C=CC(C)=O: reaction energy 1 ± 1 kcal/mol   barrier 64 ± 1 kcal/mol  (retro-[2+2] cycloaddition)